Computed reactant, transition state and product (electronic energies, gas phase; from a machine-learned potential, ±0.6 kcal/mol)

CC12C=C1C=CS2 → CC1=CC/1=C/C=S (ring opening)

Start (Å)
C -1.5 1.2 0.1
C -0.6 0.1 -0.4
C -0.9 -1.3 -0.4
C 0.0 -0.9 0.5
C 1.4 -0.8 0.7
C 2.0 0.0 -0.2
S 0.9 0.8 -1.3
H -2.1 1.7 -0.7
H -1.0 2.0 0.7
H -2.3 0.7 0.8
H -1.2 -2.1 -1.0
H 2.0 -1.4 1.5
H 3.0 0.2 -0.3

Saddle point (Å), 14.5 kcal/mol above the start
C -1.6 1.2 0.0
C -0.8 -0.1 -0.2
C -0.9 -1.4 -0.3
C 0.1 -0.9 0.4
C 1.5 -0.8 0.7
C 2.0 0.2 -0.1
S 1.2 1.1 -1.2
H -2.0 1.5 -0.9
H -1.0 1.9 0.5
H -2.5 0.9 0.7
H -1.4 -2.3 -0.6
H 2.1 -1.5 1.2
H 3.1 0.3 -0.1

Product (Å), -2.4 kcal/mol from the start
C -1.8 1.0 -0.3
C -1.1 -0.2 0.1
C -1.0 -1.5 0.4
C 0.2 -0.8 0.3
C 1.6 -0.8 0.3
C 2.3 0.4 -0.1
S 1.7 1.9 -0.4
H -1.9 1.0 -1.4
H -1.3 1.9 -0.0
H -2.8 1.0 0.0
H -1.6 -2.4 0.7
H 2.1 -1.7 0.5
H 3.4 0.3 -0.0

Changing bonds at start, saddle and product (Å; atoms numbered as listed): C2–S7 1.83, 2.50, 3.50


CB1BCOC2CN12 → CB=NCC1BCO1

Start (Å)
C 1.7 1.7 0.4
B 0.4 0.9 -0.1
B -1.2 1.0 0.3
C -1.9 -0.3 0.6
O -1.1 -1.5 0.5
C -0.3 -1.5 -0.7
C 1.1 -1.6 -0.6
N 0.5 -0.3 -0.8
H 2.6 1.2 0.1
H 1.6 2.7 -0.1
H 1.6 1.9 1.4
H -1.9 2.0 0.3
H -2.8 -0.5 -0.1
H -2.4 -0.3 1.6
H -0.9 -1.8 -1.5
H 1.6 -1.8 0.4
H 1.6 -2.1 -1.4

Saddle point (Å), 34.4 kcal/mol above the start
C 1.6 2.0 0.7
B 0.7 0.9 0.1
B -0.9 0.5 -0.3
C -1.7 -0.4 0.8
O -1.2 -1.7 0.4
C -0.7 -1.4 -0.8
C 0.8 -1.6 -0.9
N 0.8 -0.2 -0.5
H 2.7 1.7 0.7
H 1.5 2.9 0.2
H 1.4 2.1 1.8
H -1.4 1.0 -1.2
H -2.8 -0.4 0.7
H -1.5 -0.3 1.9
H -1.3 -1.4 -1.7
H 1.2 -2.2 -0.1
H 1.2 -1.8 -1.9

Product (Å), -6.7 kcal/mol from the start
C 2.1 1.9 1.1
B 1.6 0.7 0.3
B -1.6 0.1 -0.8
C -2.0 -0.3 0.6
O -1.4 -1.6 0.5
C -0.9 -1.4 -0.9
C 0.6 -1.4 -1.0
N 1.1 -0.2 -0.3
H 3.2 1.9 1.2
H 1.9 2.9 0.6
H 1.7 2.0 2.1
H -1.7 1.0 -1.5
H -3.1 -0.4 0.8
H -1.6 0.2 1.5
H -1.4 -2.1 -1.6
H 1.0 -2.3 -0.6
H 0.9 -1.3 -2.1

Bond lengths, start to saddle to product (Å; atoms in order): B2–B3 1.71, 1.68, 3.41; C6–N8 1.43, 1.86, 2.42; B3–C6 2.82, 1.97, 1.58